Easiest reactions found, calculated (electronic energies, gas phase; products apart; closed-shell steps only; machine-learned potential)

From N[C@H]1CC[C@H](CF)C1

| product | barrier (eV) | reaction energy (eV) |
|---|---|---|
| FCC1CC=CC1.N | 3.18 ± 0.02 | +0.61 ± 0.02 |
| N[C@@H]1CC[C@@H](F)CC1 | 3.65 ± 0.02 | -0.37 ± 0.02 |
| N[C@H]1CCC[C@H](F)C1 | 3.65 ± 0.02 | -0.36 ± 0.02 |
| CC(CF)CCC=N | 4.26 ± 0.02 | +0.46 ± 0.02 |
| CCC(CF)CC=N | 4.35 ± 0.02 | +0.53 ± 0.02 |

From O=C(O)[C@H]1CC[C@@H](c2ccncc2)C1

| product | barrier (eV) | reaction energy (eV) |
|---|---|---|
| O=C1O[C@]2(C=CN=CC2)[C@@H]2CC[C@H]1C2 | 3.03 ± 0.04 | +1.27 ± 0.04 |
| O.O=C=C1CCC(c2ccncc2)C1 | 3.68 ± 0.04 | +1.70 ± 0.04 |

From CP(C)[C@H]1CC[C@@H](C(F)F)C1

| product | barrier (eV) | reaction energy (eV) |
|---|---|---|
| CP(C)C1CC/C(=C\F)C1.F | 3.05 ± 0.03 | +0.89 ± 0.03 |
| CP(C)C1CC/C(=C/F)C1.F | 3.09 ± 0.03 | +0.89 ± 0.03 |

From C#CC[C@H]1CC[C@@H]([N+](=O)[O-])C1

| product | barrier (eV) | reaction energy (eV) |
|---|---|---|
| C#CCC1C=CCC1.O=NO | 2.06 ± 0.03 | +0.85 ± 0.03 |
| C#CCC1CC=CC1.O=NO | 2.23 ± 0.03 | +0.84 ± 0.03 |
| C#CC[C@H]1CC[C@@H](ON=O)C1 | 2.70 ± 0.03 | +0.13 ± 0.03 |
| C#CCC1CC=[N+]([O-])OCC1 | 3.97 ± 0.09 | +1.06 ± 0.03 |